Calculated reactions, lowest barriers found (electronic energies, gas phase; reactants and products apart; closed-shell steps only)

CN/C=C\C(O)O
1. C/N=C/C=C/O.O; ΔE 10 ± 1 kcal/mol, barrier 34 ± 1 kcal/mol
2. CN/C=C\C=O.O; ΔE -2 ± 1 kcal/mol, barrier 39 ± 1 kcal/mol
3. C/N=C/CC=O.O; ΔE 8 ± 1 kcal/mol, barrier 51 ± 1 kcal/mol

CN=C=C=C(Cl)/N=C/O
1. CN=C=C=C(Cl)NC=O; ΔE -8 ± 1 kcal/mol, barrier 35 ± 1 kcal/mol
2. C/C(C#N)=C(Cl)\N=C\O; ΔE -47 ± 1 kcal/mol, barrier 59 ± 2 kcal/mol
3. OC1CN=C=CC(Cl)=N1; ΔE -3 ± 1 kcal/mol, barrier 105 ± 1 kcal/mol

CC1C=C(S)CSC1
1. CC1CSCC(=S)C1; ΔE -3 ± 1 kcal/mol, barrier 56 ± 1 kcal/mol
2. C=C(S)CC(C)C=S; ΔE 20 ± 1 kcal/mol, barrier 75 ± 1 kcal/mol
3. C=C(S)/C=C(/C)CS; ΔE 18 ± 1 kcal/mol, barrier 75 ± 1 kcal/mol
4. CSCC(C)C=C=S; ΔE 23 ± 1 kcal/mol, barrier 81 ± 1 kcal/mol

NN1CSC=C(P)N1N
1. C=NN.N/N=C(\P)C=S; ΔE 5 ± 1 kcal/mol, barrier 20 ± 1 kcal/mol
2. N/N=C\SC/C(P)=N/N; ΔE -19 ± 1 kcal/mol, barrier 48 ± 1 kcal/mol
3. N/N=C(\P)CS/C=N/N; ΔE -15 ± 1 kcal/mol, barrier 54 ± 1 kcal/mol

C1=CSNOC1.O=C(Cl)/N=N\Br
1. Cl.O=C(/N=N\Br)N1OCC=CS1; ΔE -14 ± 1 kcal/mol, barrier 15 ± 1 kcal/mol
2. OC(Cl)(/N=N\Br)N1OCC=CS1; ΔE -6 ± 1 kcal/mol, barrier 31 ± 1 kcal/mol
3. Cl[C@H](/N=N\Br)O[C@H]1C=CONS1; ΔE -7 ± 1 kcal/mol, barrier 38 ± 1 kcal/mol

C[C@H]1CC2=C(F)[C@@]1(S)OC2
1. C=C1C[C@H](C)[C@]2(S)O[C@]12F; ΔE -67 ± 2 kcal/mol, barrier 12 ± 2 kcal/mol
2. C[C@H]1C[C@]2(CO2)C(F)=C1S; ΔE -63 ± 2 kcal/mol, barrier 14 ± 2 kcal/mol

C[C@]12C(=O)[C@@H]1[C@H]2N
1. C/C(C=C=O)=C\N; ΔE -24 ± 1 kcal/mol, barrier 24 ± 1 kcal/mol
2. CC(=C=O)/C=C/N; ΔE -24 ± 1 kcal/mol, barrier 26 ± 1 kcal/mol
3. C/C(C=C=O)=C/N; ΔE -27 ± 1 kcal/mol, barrier 38 ± 1 kcal/mol
4. C[C@]12C([O-])=C1[C@H]2[NH3+]; ΔE 54 ± 1 kcal/mol, barrier 61 ± 1 kcal/mol
5. CC1=C(N)CC1=O; ΔE -35 ± 1 kcal/mol, barrier 67 ± 2 kcal/mol
6. C[C@]12C(O)=C1[C@H]2N; ΔE 31 ± 1 kcal/mol, barrier 81 ± 1 kcal/mol
7. C[C@H]1C(=O)[C@@H]1C=N; ΔE -6 ± 1 kcal/mol, barrier 92 ± 1 kcal/mol

CC(CNCNN)C(=O)CO
1. C/C(CNCNN)=C(/O)CO; ΔE 10 ± 1 kcal/mol, barrier 55 ± 1 kcal/mol

C/C=C(\C)POC#N
1. CC(=P)C(C)N=C=O; ΔE -9 ± 1 kcal/mol, barrier 23 ± 1 kcal/mol
2. C=C1POC(=N)C1C; ΔE -18 ± 1 kcal/mol, barrier 71 ± 1 kcal/mol

NCC1=C(F)CCS1
1. NCC(=S)C1(F)CC1; ΔE 19 ± 1 kcal/mol, barrier 64 ± 2 kcal/mol
2. C=C1SCC=C1F.N; ΔE 9 ± 1 kcal/mol, barrier 66 ± 1 kcal/mol
3. C/C=C(/F)C(=S)CN; ΔE 13 ± 1 kcal/mol, barrier 75 ± 1 kcal/mol
4. C=CC(F)C(=S)CN; ΔE 19 ± 1 kcal/mol, barrier 77 ± 1 kcal/mol
5. F[C@H]1CCS[C@@]12CN2; ΔE 11 ± 1 kcal/mol, barrier 80 ± 1 kcal/mol

C[C@H]1C[C@@H](C)C(=O)S1
1. CC(=C=O)CC(C)S; ΔE 34 ± 1 kcal/mol, barrier 69 ± 1 kcal/mol
2. C=CCC(C)C(O)=S; ΔE 26 ± 1 kcal/mol, barrier 72 ± 1 kcal/mol
3. C=CCC(C)C(=O)S; ΔE 24 ± 1 kcal/mol, barrier 72 ± 1 kcal/mol
4. CC(=S)CC(C)C=O; ΔE 28 ± 1 kcal/mol, barrier 75 ± 1 kcal/mol
5. CC1=C(O)SC(C)C1; ΔE 19 ± 1 kcal/mol, barrier 80 ± 1 kcal/mol
6. C/C=C/C(C)C(O)=S; ΔE 24 ± 1 kcal/mol, barrier 87 ± 2 kcal/mol
7. CC1CCCSC1=O; ΔE 6 ± 1 kcal/mol, barrier 97 ± 1 kcal/mol

C=C/N=C(/F)Br.Oc1ccoc1
1. C[C@H](/N=C(/F)Br)[C@@H]1OC=CC1=O; ΔE -32 ± 1 kcal/mol, barrier 23 ± 1 kcal/mol
2. Br.C=C/N=C(/F)c1cc(O)co1; ΔE -10 ± 1 kcal/mol, barrier 36 ± 1 kcal/mol
3. C=C=N[C@](F)(Br)[C@@H]1COC=C1O; ΔE 2 ± 1 kcal/mol, barrier 45 ± 1 kcal/mol